[R]C(C=C)OC=C (loss of ketene): computed barriers for 24 substituents R (gas phase, no zero-point energy; products apart; lowest routes found; ±2 kJ/mol)

R = trifluoromethyl: C=COC(C=C)C(F)(F)F → C/C=C/C(F)(F)F.C=C=O

barrier relative to R = H, reaction energy (kJ/mol)
- dimethylamino  -57  +13
- 2-thienyl  -31  -8
- methoxy  -25  +17
- dimethylphosphino  -23  +3
- methylthio  -20  +9
- silyl  -19  -7
- 4-(trifluoromethyl)phenyl  -17  +1
- methoxymethyl  -13  +14
- allyl  -12  +14
- methyl  -12  +16
- carboxy  -12  -12
- fluoromethyl  -11  +7
- ethyl  -11  +18
- 2-oxopropyl  -7  +17
- acetoxy  -4  +26
- methylsulfonyl  -4  0
- aminomethyl  -2  +21
- H  0  +13
- trifluoromethoxy  0  +22
- trifluoromethyl  +3  +2
- chloro  +4  +16
- hydroxymethyl  +4  +22
- bromo  +9  +20
- methylsulfinyl  +12  +5
(R = H: 214 kJ/mol)